Loss of bromide: 4 computed examples (gas phase, no zero-point energy; products in contact; machine-learned potential)

reaction energy in eV
NCCCC(O)Br | OC1CCC[NH2+]1.[Br-] | -0.53 ± 0.02
NS[C@H]1[C@H](Br)O[C@@]1(N)Br | NSC(C=O)C(=[NH2+])Br.[Br-] | -0.14 ± 0.03
CC/C(S)=N/N(S)Br | CC/C(S)=[NH+]/N=S.[Br-] | +0.51 ± 0.09
CN(C)[C@H]1N[C@H]1Br | C[NH+](C)C1C=N1.[Br-] | +0.32 ± 0.03